Ring closure (ring of 4), calculated barrier and reaction energy (gas phase, electronic energies; closed-shell steps only; from a machine-learned potential)

barrier, reaction energy in kcal/mol
C=C1CC/C1=C/C>>CC1CC2=C1CC2  71.9 ± 0.3  40.5 ± 0.3
CC(C)=C(C)C(=O)S>>CC1=C(S)OC1(C)C  49.8 ± 0.6  24.7 ± 0.6
OC1=CN=C=CC1>>OC12C=NC1=CC2  55.5 ± 0.5  34.1 ± 0.5
C=CC1=CCC=NC1=S>>S=C1N=CCC2CC=C12  44.8 ± 0.6  15.6 ± 0.6
CC/C(=C/[SiH3])N=C=O>>CCC1=NC(=O)C1[SiH3]  37.8 ± 0.6  16.3 ± 0.6
C=CC(=C\N)/C(C)=C/C>>C=CC1=C(C)[C@@H](C)[C@@H]1N  32.8 ± 0.6  6.2 ± 0.6
C=CC(=C)OC(N)=S>>NC(=S)OC1=CCC1  49.1 ± 0.6  9.5 ± 0.6
C=C(/C=C(/C)CF)CF>>CC1(CF)C=C(CF)C1  41.2 ± 0.6  6.1 ± 0.6
CC(=O)C(C=[OH+])[Si](C)(C)C>>CC1=[O+][C@@H](O)[C@H]1[Si](C)(C)C  22.2 ± 0.7  14.2 ± 0.7
C=C=C(CN=S)N=N>>C=C1NN=C1CN=S  38.0 ± 2.1  -7.7 ± 2.1